Calculated relative energies of isomers, kJ/mol (gas phase, electronic energies; best shapes found; machine-learned potential, ±2 kJ/mol)

CBOB([S-])C#[NH+] < CBOB1SC1=N < C[BH-](B=O)C1=[S+]N1 < CBB1ONC1=S
0, 2, 288, 411